Calculated relative energies of isomers, eV (electronic energies, gas phase; best shapes found; ±0.02 eV)

| isomer | energy |
|---|---|
| CPCNNC(=O)C(C)C | 0.00 |
| CC(C)C(=O)P(C)CNN | 0.56 |
| CC(C)=C(O)P(C)CNN | 0.93 |

| isomer | energy |
|---|---|
| Fc1[c-][s+]c(F)cc1 | 0.00 |
| FC1=C=CC=C(F)S1 | 0.85 |
| FC#C/C=C\C(F)=S | 0.91 |
| FC1=C2C=CC2(F)S1 | 1.51 |
| FC1=C[CH-]C#C[S+]1F | 2.52 |

| isomer | energy |
|---|---|
| NC(=O)C1(CCl)CS1 | 0.00 |
| NC(=O)/C(=C\Cl)CS | 0.22 |
| N=C(O)/C(=C\Cl)CS | 0.77 |
| NC1(O)SC/C1=C/Cl | 1.21 |
| NC1=C(CS)C(Cl)O1 | 1.68 |

| isomer | energy |
|---|---|
| C=C(F)C(=O)C(C)F | 0.00 |
| C[C@@]1(F)C[C@@H](F)C1=O | 0.16 |
| C[C@@]1(F)[C@@H]2[C@@H](F)[C@@]21O | 1.46 |